Calculated reactions, lowest barriers found (gas phase, electronic energies; closed-shell steps only; machine-learned potential, ±0.6 kcal/mol)

# CS(=O)(=O)CN=C=O

| product | barrier (kcal/mol) | reaction energy (kcal/mol) |
|---|---|---|
| CS(=O)(O)=CN=C=O | 62.1 | 49.5 |
| C=S(=O)(O)CN=C=O | 64.0 | 46.2 |
| C=S1(=O)CNC(=O)O1 | 72.2 | 37.7 |
| O=S1(=O)CN=C(O)C1 | 82.4 | 1.7 |
| CS1(=O)=CNC(=O)O1 | 87.7 | 46.3 |
| C=S1(=O)CN=C(O)O1 | 88.5 | 47.2 |
| C[SH]1(=O)C=NC(=O)O1 | 95.8 | 61.3 |